Computed reactions, easiest found (gas phase, no zero-point energy; reactants and products apart; closed-shell steps only; from a machine-learned potential)

{
  "reactant": "CCPN1CC(=S)OC1(C)C",
  "reactions_kcal_mol": [
    {
      "product": "CC1(C)NCC(=S)O1.CC=P",
      "barrier": 62.0,
      "reaction_energy": 28.1,
      "error": 0.8
    },
    {
      "product": "CCP1N2CC1(S)OC2(C)C",
      "barrier": 76.4,
      "reaction_energy": 30.3,
      "error": 0.8
    },
    {
      "product": "C=C(C)OC(=S)CNPCC",
      "barrier": 76.7,
      "reaction_energy": 26.8,
      "error": 0.8
    }
  ]
}


{
  "reactant": "CC#CC(C)=O.ClC1CN1NBr",
  "reactions_kcal_mol": [
    {
      "product": "CC(O)=C=C(C)[C@H]1[C@H](Cl)N1NBr",
      "barrier": 61.7,
      "reaction_energy": -14.9,
      "error": 0.8,
      "type": "addition"
    },
    {
      "product": "CC(O)=C=C(C)[C@H]1[C@@H](Cl)N1NBr",
      "barrier": 61.8,
      "reaction_energy": -15.2,
      "error": 0.9,
      "type": "addition"
    }
  ]
}


{
  "reactant": "C#CN=C=C.CCC1NN1C",
  "reactions_kcal_mol": [
    {
      "product": "C#C[N-]C(=C)[NH+]1C(CC)N1C",
      "barrier": 10.5,
      "reaction_energy": -0.1,
      "error": 0.8,
      "type": "addition"
    },
    {
      "product": "C=C=NC(=C)CCC1NN1C",
      "barrier": 66.6,
      "reaction_energy": -43.3,
      "error": 0.8,
      "type": "addition"
    }
  ]
}


{
  "reactant": "CC(C)=NCCBr",
  "reactions_kcal_mol": [
    {
      "product": "Br.C=CN=C(C)C",
      "barrier": 57.5,
      "reaction_energy": 18.4,
      "error": 0.5,
      "type": "loss of hydrogen bromide"
    },
    {
      "product": "C=CBr.CC(C)=N",
      "barrier": 63.3,
      "reaction_energy": 21.3,
      "error": 0.5
    },
    {
      "product": "C=C(C)NCCBr",
      "barrier": 64.7,
      "reaction_energy": 2.8,
      "error": 0.5,
      "type": "[1,3] hydrogen shift"
    },
    {
      "product": "C=NC(=C)C.CBr",
      "barrier": 79.0,
      "reaction_energy": 27.5,
      "error": 0.5,
      "type": "loss of bromomethane"
    },
    {
      "product": "C.C=C=NCCBr",
      "barrier": 106.6,
      "reaction_energy": 30.4,
      "error": 0.5,
      "type": "loss of methane"
    }
  ]
}


{
  "reactant": "C[BH-](C)N(C#[NH+])CCF",
  "reactions_kcal_mol": [
    {
      "product": "CB(C)N(C=N)CCF",
      "barrier": 20.3,
      "reaction_energy": -42.3,
      "error": 0.6,
      "type": "[1,3] hydrogen shift"
    },
    {
      "product": "C=CN(C#[NH+])[BH-](C)C.F",
      "barrier": 67.0,
      "reaction_energy": 14.2,
      "error": 0.6,
      "type": "loss of hydrogen fluoride"
    },
    {
      "product": "CB(C)N=C=N.CCF",
      "barrier": 68.2,
      "reaction_energy": -29.6,
      "error": 0.6
    },
    {
      "product": "C=CF.C[BH-](C)NC#[NH+]",
      "barrier": 80.3,
      "reaction_energy": 22.4,
      "error": 0.6
    },
    {
      "product": "C=[N+](C#N)[BH-](C)C.CF",
      "barrier": 94.7,
      "reaction_energy": 24.4,
      "error": 0.7,
      "type": "loss of fluoromethane"
    }
  ]
}


{
  "reactant": "N=NCSN1CC=CO1",
  "reactions_kcal_mol": [
    {
      "product": "N=NC/[S+]=N/C/C=C\\[O-]",
      "barrier": 24.3,
      "reaction_energy": 15.5,
      "error": 2.1,
      "type": "ring opening"
    },
    {
      "product": "N=NCSN1CC1C=O",
      "barrier": 26.6,
      "reaction_energy": -20.0,
      "error": 2.1,
      "type": "[1,3] shift of a group"
    },
    {
      "product": "N=NCS1=NCC=CO1",
      "barrier": 27.3,
      "reaction_energy": -7.8,
      "error": 2.1,
      "type": "[1,2] shift of a group"
    }
  ]
}


{
  "reactant": "C=C(C)C(=O)CC(=O)NC",
  "reactions_kcal_mol": [
    {
      "product": "C=C(C)C(=C)O.CN=C=O",
      "barrier": 46.4,
      "reaction_energy": 29.5,
      "error": 0.7
    },
    {
      "product": "C=C(C)C(=O)C/C(O)=N\\C",
      "barrier": 49.9,
      "reaction_energy": 16.3,
      "error": 0.7,
      "type": "[1,3] hydrogen shift"
    },
    {
      "product": "C=C(C)C1(O)CC(=O)N1C",
      "barrier": 54.3,
      "reaction_energy": 14.8,
      "error": 0.8
    },
    {
      "product": "CNC(=O)[C@H]1C[C@H](C)C1=O",
      "barrier": 81.3,
      "reaction_energy": 4.0,
      "error": 0.7
    },
    {
      "product": "C=CC.CN1C(=O)CC1=O",
      "barrier": 84.0,
      "reaction_energy": 19.7,
      "error": 0.7,
      "type": "loss of propene"
    },
    {
      "product": "C=C(C)C(C)=O.CN=C=O",
      "barrier": 89.2,
      "reaction_energy": 18.5,
      "error": 0.7
    }
  ]
}


{
  "reactant": "CC1=C=C(CCl)OC(C)C1",
  "reactions_kcal_mol": [
    {
      "product": "C=CC.CC#CC(=O)CCl",
      "barrier": 37.5,
      "reaction_energy": 6.5,
      "error": 0.7,
      "type": "retro-[4+2] cycloaddition"
    },
    {
      "product": "C=C(C)C#CCCl.CC=O",
      "barrier": 37.6,
      "reaction_energy": 6.0,
      "error": 0.7,
      "type": "retro-[4+2] cycloaddition"
    },
    {
      "product": "C=CCC(C)=C=C(O)CCl",
      "barrier": 54.9,
      "reaction_energy": -6.8,
      "error": 0.7
    }
  ]
}